Loss of water, calculated (gas phase, electronic energies; relative to separate molecules; closed-shell steps only)

barrier in kcal/mol
- C[C@H](O)[C@@H]1CC[C@](C)(N)S1 → C=C[C@@H]1CC[C@](C)(N)S1.O: 74.3 ± 0.7
- C=C(O)C(P)C(C)(C)O → C#CC(P)C(C)(C)O.O: 85.7 ± 0.6
- C=C1C/C(=C\C)C(N)(O)C1 → C=C1CC(=N)/C(=C/C)C1.O: 51.6 ± 0.7
- COCOC(C)(C)O → C=C(C)OCOC.O: 71.6 ± 0.3
- C[C@H]1[C@@H]2CCC[C@]12O → C[C@@H]1C2=CCC[C@H]21.O: 90.3 ± 0.3
- CC[C@H](C)[C@H](C)O[C@H](O)CF → CC[C@H](C)[C@H](C)O/C=C/F.O: 72.6 ± 0.8
- CC[C@](O)(F)[C@@H](N)O → CCC(O)(F)C=N.O: 63.4 ± 0.6
- N=CCC(N)(O)CO → N=CC/C(N)=C/O.O: 59.4 ± 0.6
- [O+]#CCCO → C=CC#[O+].O: 37.1 ± 0.2
- CCC(F)[BH2-][SH+]CNCO → C=NC[SH+][BH2-]C(F)CC.O: 55.8 ± 0.7
- CB1PC1O → CB1C=P1.O: 39.5 ± 0.3
- NCN(NCO)[Si@H](O)[C@@H](N)S → C=NN(CN)[Si@H](O)[C@@H](N)S.O: 53.9 ± 0.8
- CO[C@H]1CC=C[C@]1(C)O → C=C1C=CCC1OC.O: 67.5 ± 0.4
- NCCC(O)CN → N/C=C/CCN.O: 78.5 ± 0.5
- C=COC.N=C=NCO → C=COC.C=NC#N.O: 43.8 ± 0.6
- O=CN/C(O)=C(/O)Cl → O.O=CN=C=C(O)Cl: 68.4 ± 0.6
- CC[C@H](Cl)[C@H](N)O → CCC(Cl)C=N.O: 61.2 ± 0.5
- CC1(C)SCC1NO → CC1(C)SCC1=N.O: 60.9 ± 0.6
- CC1=C(O)CC(O)C1=O → CC1=C(O)C=CC1=O.O: 66.2 ± 0.4
- CO[C@H]1CC=C[C@]1(C)O → COC1CC=C=C1C.O: 86.9 ± 0.4
- CC1=CC(O)CSC1=O → C=C1C=CCSC1=O.O: 87.4 ± 0.7